Calculated reactions (gas phase, electronic energies; ±0.6 kcal/mol)

C#CCCC#[N+]COC
→ C#CCCC=[N+]=C.C=O: Ea = 31.3 kcal/mol  (loss of formaldehyde)
→ C=C1CCC2=[N+]1COC2: Ea = 52.5 kcal/mol
→ C#CCCC#[N+]C.C=O: Ea = 59.8 kcal/mol  (loss of formaldehyde)